Calculated reaction energies (electronic energies, gas phase; reactants and products apart; closed-shell steps only)

{
  "reactant": "N/N=C/C1(O)CCN1",
  "reactions_kcal_mol": [
    {
      "product": "NCCC(=O)/C=N/N",
      "reaction_energy": -16.7,
      "error": 0.6
    },
    {
      "product": "NN[C@@H]1O[C@]12CCN2",
      "reaction_energy": 22.3,
      "error": 0.6
    },
    {
      "product": "N/N=C/C1=NCC1.O",
      "reaction_energy": 11.6,
      "error": 0.6,
      "type": "loss of water"
    },
    {
      "product": "C=CN/C(O)=C\\NN",
      "reaction_energy": 5.9,
      "error": 0.6
    }
  ]
}


{
  "reactant": "C=C[C@@H](CN)[Si@H](C)CC",
  "reactions_kcal_mol": [
    {
      "product": "C/C=C/[SiH](C)CC.C=N",
      "reaction_energy": 19.2,
      "error": 0.6
    },
    {
      "product": "CC[Si@@]1(C)[C@H](C)[C@H]1CN",
      "reaction_energy": 8.6,
      "error": 0.7
    },
    {
      "product": "C/C=C/CN.C=[SiH]CC",
      "reaction_energy": 50.1,
      "error": 0.6
    },
    {
      "product": "C=CC(=C)[SiH](C)CC.N",
      "reaction_energy": 10.1,
      "error": 0.6,
      "type": "loss of ammonia"
    },
    {
      "product": "CC[Si@@H](C)[C@@H]1CN[C@H]1C",
      "reaction_energy": 6.5,
      "error": 0.6
    },
    {
      "product": "CC[Si@H]1CCC[C@H]1CN",
      "reaction_energy": -11.3,
      "error": 0.6
    },
    {
      "product": "C=CC[SiH](C)CC.C=N",
      "reaction_energy": 20.7,
      "error": 0.6
    }
  ]
}


{
  "reactant": "C=CN(N)/C=C\\OC",
  "reactions_kcal_mol": [
    {
      "product": "C=[C-]N([NH3+])/C=C\\OC",
      "reaction_energy": 68.6,
      "error": 0.6,
      "type": "[1,3] hydrogen shift"
    }
  ]
}


{
  "reactant": "CC(=O)C(=N)Cl.NC1OCC1=S",
  "reactions_kcal_mol": [
    {
      "product": "C[C@@](O)(SC1=CO[C@@H]1N)C(=N)Cl",
      "reaction_energy": -10.7,
      "error": 0.8,
      "type": "addition"
    },
    {
      "product": "C[C@@](O)(N[C@H]1OCC1=S)C(=N)Cl",
      "reaction_energy": -9.2,
      "error": 0.8,
      "type": "addition"
    }
  ]
}


{
  "reactant": "COC1=C(C)COC=C1",
  "reactions_kcal_mol": [
    {
      "product": "C=C(C)/C(=C\\C=O)OC",
      "reaction_energy": -2.8,
      "error": 0.4,
      "type": "ring opening"
    },
    {
      "product": "CC1(C)COC=CC1=O",
      "reaction_energy": -29.1,
      "error": 0.4,
      "type": "[1,3] shift of a group"
    },
    {
      "product": "COC1=C[C@@H]2O[C@@H]2[C@@H]1C",
      "reaction_energy": 5.8,
      "error": 0.4
    }
  ]
}


{
  "reactant": "COC(C(F)=S)=C(C)C",
  "reactions_kcal_mol": [
    {
      "product": "COC1=C(F)SC1(C)C",
      "reaction_energy": 6.8,
      "error": 0.7,
      "type": "ring closure (ring of 4)"
    },
    {
      "product": "C=C(C)[C@@]1(OC)S[C@@H]1F",
      "reaction_energy": 9.5,
      "error": 0.6
    },
    {
      "product": "C=O.CC(C)=C=C(F)S",
      "reaction_energy": 33.4,
      "error": 0.6,
      "type": "loss of formaldehyde"
    }
  ]
}